Easiest reactions found, calculated (gas phase, no zero-point energy; products apart)

From C=C=NS[C]C1=CC1

| product | barrier (kJ/mol) | reaction energy (kJ/mol) | kind |
|---|---|---|---|
| C=C=NSC#CC=C | 29 ± 2 | -196 ± 2 | ring opening |

---

From CSC(=S)/C(F)=C/P

| product | barrier (kJ/mol) | reaction energy (kJ/mol) | kind |
|---|---|---|---|
| CSC(=S)C1(F)CP1 | 176 ± 9 | 1 ± 2 |  |
| CS/C(S)=C(/F)C=P | 214 ± 2 | 29 ± 2 | [1,5] hydrogen shift |
| CS/C(S)=C(\F)C=P | 221 ± 2 | 35 ± 2 | [1,5] hydrogen shift |
| CS.FC(=C=S)C=P | 277 ± 2 | 169 ± 2 | loss of methanethiol |
| C=S.FC(=C=S)CP | 281 ± 2 | 208 ± 2 |  |
| C=S.F/C(C=S)=C\P | 344 ± 9 | 152 ± 2 |  |

---

From CCC1=C(C#[O+])[BH2-][SiH2]C1

| product | barrier (kJ/mol) | reaction energy (kJ/mol) | kind |
|---|---|---|---|
| CCC1=C(C=O)B[SiH2]C1 | 113 ± 3 | -60 ± 3 | [1,3] hydrogen shift |
| CCC1C[SiH2]BC1=C=O | 122 ± 3 | -97 ± 3 | hydrogen shift |